Lowest calculated barriers found (electronic energies, gas phase; products apart; machine-learned potential)

# CN1CCC2=C[C@@H]2[C@H]1Cl

| product | barrier (kJ/mol) | reaction energy (kJ/mol) |
|---|---|---|
| CN1C=C2C=C2CC1.Cl | 171 ± 3 | 156 ± 3 |
| C=C1C=C(Cl)N(C)CC1 | 266 ± 3 | -172 ± 3 |
| C[NH+]1CC=C2[CH-]C2C1Cl | 313 ± 3 | 222 ± 3 |

# CC1(CCF)CS1

| product | barrier (kJ/mol) | reaction energy (kJ/mol) |
|---|---|---|
| C/C(=C/S)CCF | 228 ± 9 | 12 ± 2 |
| C/C(=C\S)CCF | 234 ± 9 | 14 ± 2 |
| C/C(=C\CF)CS | 237 ± 2 | 22 ± 2 |
| C=C(CS)CCF | 248 ± 2 | 22 ± 2 |
| C/C(=C/CF)CS | 249 ± 2 | 22 ± 2 |
| C=CC1(C)CS1.F | 265 ± 2 | 58 ± 2 |
| CC(=S)CCCF | 308 ± 9 | -1 ± 2 |